Easiest reactions found, calculated (gas phase, electronic energies; products apart, ions in contact; closed-shell steps only; ±0.7 kcal/mol)

C/C=C(/C=C/O)C(=C=O)C#N
* C=CC(/C=C/O)=C(/C#N)C=O, barrier 29.6 kcal/mol; reaction energy -2.8 kcal/mol  ([1,5] hydrogen shift)
* N#CC1=C(/C=C/O)CCC1=O, barrier 65.2 kcal/mol; reaction energy -32.0 kcal/mol
* CC/C(=C/C=O)C(=C=O)C#N, barrier 79.8 kcal/mol; reaction energy -5.9 kcal/mol  ([1,5] hydrogen shift)

OC[SiH2]OCc1cccs1
* C1=C[C@@H]2OC[SiH2]OC[C@H]2S1, barrier 66.1 kcal/mol; reaction energy 9.6 kcal/mol
* OC[Si@@H]1OC[C@H]2SC=C[C@@H]21, barrier 71.2 kcal/mol; reaction energy 4.6 kcal/mol
* C=[SiH]OCc1cccs1.O, barrier 73.8 kcal/mol; reaction energy 27.7 kcal/mol  (loss of water)
* C=O.[H][H].[SiH-]=[O+]Cc1cccs1, barrier 75.3 kcal/mol; reaction energy 69.5 kcal/mol
* C[SiH](O)OCc1cccs1, barrier 75.9 kcal/mol; reaction energy -54.7 kcal/mol
* O[C@@H]1[SiH2]OC[C@H]2C=C[C@H]1S2, barrier 82.5 kcal/mol; reaction energy 52.0 kcal/mol
* O[C@@H]1[SiH2]OC[C@@H]2C=C[C@@H]1S2, barrier 85.3 kcal/mol; reaction energy 51.5 kcal/mol
* OC[SiH2]O/C=C1\C=CCS1, barrier 91.9 kcal/mol; reaction energy 15.0 kcal/mol  ([1,5] hydrogen shift)

CCC(Cl)(CC=O)OC=S
* CC[C@@]1(Cl)C=CO[C@H](S)O1, barrier 35.1 kcal/mol; reaction energy -0.8 kcal/mol
* CC/C(Cl)=C\C=O.O=CS, barrier 44.1 kcal/mol; reaction energy 7.8 kcal/mol
* CC/C(=C/C=O)OC=S.Cl, barrier 46.4 kcal/mol; reaction energy 12.7 kcal/mol  (loss of hydrogen chloride)
* C/C=C(\Cl)OC=S.C=CO, barrier 65.9 kcal/mol; reaction energy 32.3 kcal/mol
* CCC(Cl)(/C=C/O)OC=S, barrier 67.3 kcal/mol; reaction energy 6.2 kcal/mol  ([1,3] hydrogen shift)

C=N[C@@H](C)[C@@H](O)Br
* CC(C=O)NCBr, barrier 23.3 kcal/mol; reaction energy -5.9 kcal/mol
* Br.C=NC(C)C=O, barrier 35.0 kcal/mol; reaction energy 16.6 kcal/mol  (loss of hydrogen bromide)
* Br.C=N/C(C)=C\O, barrier 38.9 kcal/mol; reaction energy 15.1 kcal/mol  (loss of hydrogen bromide)
* C/C=N/C.O=CBr, barrier 51.5 kcal/mol; reaction energy 13.3 kcal/mol
* C=N[C@H](Br)[C@@H](C)O, barrier 63.3 kcal/mol; reaction energy 0.8 kcal/mol
* C=[NH+]/C(C)=C/O.[Br-], barrier 67.8 kcal/mol; reaction energy 6.5 kcal/mol  (loss of bromide)